Calculated reaction energies (electronic energies, gas phase; reactants and products apart; closed-shell steps only)

reactant: CC/[N:2]=N/C(Cl)=C=[CH2:1]
product: CC[NH:2]/N=C(/Cl)C#[CH:1]
bonds: broken C1–H3; formed N2–H3
reaction energy: -2.5 ± 0.6 kcal/mol

reactant: C[CH2:4]/N=[N:3]/C(Cl)=[C:2]=[CH2:1]
product: C/[CH:4]=N\[N:3]1C(Cl)=[C:2]1[CH3:1]
bonds: broken C4–H5; formed C1–H5, C2–N3
reaction energy: +27.1 ± 0.6 kcal/mol

reactant: C=[C:1]=C(Cl)/N=[N:2]/C[CH3:3]
product: C=[CH:1]/C(Cl)=N\[N:2]1C[CH2:3]1
bonds: broken C3–H4; formed C1–H4, N2–C3
reaction energy: -4.6 ± 0.6 kcal/mol

reactant: C=C=C(Cl)/[N:1]=N/[CH2:2]C
product: C=C=C(Cl)[NH:1]/N=[CH:2]/C
bonds: broken C2–H3; formed N1–H3
reaction energy: -0.3 ± 0.6 kcal/mol

* * *

reactant: C/[C:2](CCl)=N/C(CO)=[CH2:1]
product: C[C:2]1(CCl)N=C(CO)[CH2:1]1
bonds: formed C1–C2
reaction energy: -0.6 ± 0.6 kcal/mol

reactant: C=C(C[OH:1])/[N:2]=[C:3](/C)CCl
product: C=C1C[O:1][C:3](C)(CCl)[NH:2]1
bonds: broken O1–H4; formed O1–C3, N2–H4
reaction energy: -10.2 ± 0.6 kcal/mol

reactant: C/C(CCl)=N/[C:2](C[OH:3])=[CH2:1]
product: C/C(CCl)=N/[C:2]1([CH3:1])C[O:3]1
bonds: broken O3–H4; formed C1–H4, C2–O3
reaction energy: +8.3 ± 0.6 kcal/mol

reactant: C/C(=N/C(CO)=[CH2:1])[CH2:2][Cl:3]
product: CC1=NC(CO)=[CH:1][CH2:2]1.[ClH:3]
bonds: broken C1–H4, C2–Cl3; formed C1–C2, Cl3–H4
reaction energy: -7.4 ± 0.6 kcal/mol

reactant: C=[C:1](/N=[C:4](/C)CCl)[CH2:2][OH:3]
product: C=[C:1]=N[CH:4](C)CCl.[CH2:2]=[O:3]
bonds: broken C1–C2, O3–H5; formed C4–H5
reaction energy: +27.7 ± 0.6 kcal/mol

* * *

reactant: ClCC1C[NH+:1]1[BH2-][OH:2]
product: ClCC1C[N:1]1[BH2-][OH2+:2]
bonds: broken N1–H3; formed H3–O2
reaction energy: +19.6 ± 0.5 kcal/mol

reactant: O[BH2-:2][NH+:1]1CC1CCl
product: O[BH:2][N:1]1CC1CCl.[H:3][H:4]
bonds: broken N1–H3, B2–H4; formed H3–H4
reaction energy: -1.5 ± 0.5 kcal/mol

reactant: ClCC1[CH2:1][NH+:2]1[BH2-:3][OH:4]
product: ClCC([CH2:1][OH:4])[NH:2][BH2:3]
bonds: broken C1–N2, B3–O4; formed C1–O4
reaction energy: -10.2 ± 0.5 kcal/mol

reactant: O[BH2-:4][NH+:2]1[CH2:1][CH:3]1CCl
product: ClC[CH:3]=[CH2:1].O[BH:4][NH2:2]
bonds: broken C1–N2, N2–C3, B4–H5; formed N2–H5
reaction energy: -37.3 ± 0.5 kcal/mol

reactant: O[BH2-:3][NH+:1]1C[CH:2]1CCl
product: O[BH:3][C:2]1(CCl)C[NH:1]1.[H:4][H:5]
bonds: broken N1–B3, C2–H4, B3–H5; formed C2–B3, H4–H5
reaction energy: +14.7 ± 0.5 kcal/mol

reactant: O[BH2-:3][NH+]1[CH2:1][CH:2]1CCl
product: O[BH-:3]1[NH+]([CH3:1])[CH:2]1CCl
bonds: broken C1–C2, B3–H4; formed C1–H4, C2–B3
reaction energy: -19.5 ± 0.5 kcal/mol

* * *

reactant: CC[C:1]1(C)[CH2:2][CH2:3][O:4]1
product: CC[C:1](C)=[CH2:2].[CH2:3]=[O:4]
bonds: broken C1–O4, C2–C3
reaction energy: +13.6 ± 0.3 kcal/mol

reactant: CC[C:1]1([CH3:2])CC[O:3]1
product: CC[C:1](CC[OH:3])=[CH2:2]
bonds: broken C1–O3, C2–H4; formed O3–H4
reaction energy: -4.3 ± 0.3 kcal/mol

reactant: CC[C:1]1(C)[CH2:2][CH2:3][O:4]1
product: CC[C:1](C)=[O:4].[CH2:2]=[CH2:3]
bonds: broken C1–C2, C3–O4
reaction energy: +3.6 ± 0.3 kcal/mol

reactant: CCC1(C)[CH2:1]C[O:2]1
product: CCC1(C)[CH-:1]C[OH+:2]1
bonds: broken C1–H3; formed O2–H3
reaction energy: +87.5 ± 0.3 kcal/mol

* * *

reactant: C[N:1]1C=C[NH:2]1
product: C/[N:1]=C/C=[NH:2]
bonds: broken N1–N2
reaction energy: -41.5 ± 0.4 kcal/mol

reactant: CN1C=[CH:1][NH:2]1
product: C[N+]1=C[CH2:1][N-:2]1
bonds: broken N2–H3; formed C1–H3
reaction energy: +12.1 ± 0.3 kcal/mol

reactant: CN1N[CH:2]=[CH:1]1
product: CN1N[C:2][CH2:1]1
bonds: broken C2–H3; formed C1–H3
reaction energy: +28.5 ± 0.3 kcal/mol

* * *

reactant: O=[C:1]=C(Cl)[CH:2]1C[NH:3]1
product: O=[C:1]1C(Cl)=[CH:2]C[NH:3]1
bonds: broken C2–N3; formed C1–N3
reaction energy: -54.2 ± 0.5 kcal/mol

reactant: O=[C:1]=C(Cl)[CH:2]1N[CH2:3]1
product: O=[C:1]1C(Cl)=[CH:2]N[CH2:3]1
bonds: broken C2–C3; formed C1–C3
reaction energy: -41.6 ± 0.5 kcal/mol

reactant: O=[C:1]=C(Cl)[CH:2]1[CH2:3][NH:4]1
product: O=[CH:1]/C(Cl)=[CH:2]\[CH:3]=[NH:4]
bonds: broken C2–N4, C3–H5; formed C1–H5
reaction energy: -23.2 ± 0.5 kcal/mol

reactant: Cl[C:2](=C=[O:1])[CH:3]1C[NH:4]1
product: C1[CH:3]=[N:4]1.Cl[C:2]#C[OH:1]
bonds: broken C2–C3, N4–H5; formed O1–H5
reaction energy: +66.4 ± 0.5 kcal/mol

reactant: Cl[C:2](=C=[O:1])[CH:3]1[CH2:4][NH:5]1
product: Cl[C:2]#C[O:1][CH2:4][CH:3]=[NH:5]
bonds: broken C2–C3, C4–N5; formed O1–C4
reaction energy: +28.2 ± 0.5 kcal/mol

reactant: O=C=[C:1](Cl)[CH:2]1C[NH:3]1
product: C1[CH:2]=[N:3]1.O=C=[CH:1]Cl
bonds: broken C1–C2, N3–H4; formed C1–H4
reaction energy: +34.6 ± 0.5 kcal/mol

* * *

reactant: C[C:1]1(C#CC(N=O)=[O:2])C[S:3]1
product: C[C:1]1=C=C=C(N=O)[O:2][S:3]C1
bonds: broken C1–S3; formed O2–S3
reaction energy: +34.4 ± 2.1 kcal/mol

reactant: O=NC(=O)C#C[C:2]1([CH3:1])C[S:3]1
product: O=NC(=O)C#C[C:2](C[SH:3])=[CH2:1]
bonds: broken C1–H4, C2–S3; formed S3–H4
reaction energy: +1.8 ± 2.1 kcal/mol

reactant: CC1([C:1]#[C:2]C(=O)N=O)S[CH2:3]1
product: C[C@]12S[C@H:3]1/[C:1]2=[CH:2]/C(=O)N=O
bonds: broken C3–H4; formed C1–C3, C2–H4
reaction energy: +12.7 ± 2.1 kcal/mol

* * *

reactant: C/[CH:1]=C(/O)[S:2][S:3][CH3:4]
product: C[CH2:1]C(O)=[S:2].[S:3]=[CH2:4]
bonds: broken S2–S3, C4–H5; formed C1–H5
reaction energy: +18.2 ± 0.5 kcal/mol

reactant: C/C=[C:1](/[OH:2])[S:3][S:4]C
product: CC=[C:1]=[O:2].C[SH:4]=[S:3]
bonds: broken C1–S3, O2–H5; formed S4–H5
reaction energy: +39.5 ± 0.5 kcal/mol

reactant: C/C=[C:1](/[OH:2])[S:3]SC
product: CC=[C:1]=[O:2].CS[SH:3]
bonds: broken C1–S3, O2–H4; formed S3–H4
reaction energy: +19.3 ± 0.5 kcal/mol

reactant: CSS/C(=[CH:1]\C)[OH:2]
product: CSSC([CH2:1]C)=[O:2]
bonds: broken O2–H3; formed C1–H3
reaction energy: -16.1 ± 0.5 kcal/mol

* * *

reactant: CC/C(=C/S[NH2:3])[CH:1]=[NH:2]
product: CCC1=CS[NH:3][CH:1]1[NH2:2]
bonds: broken N3–H4; formed C1–N3, N2–H4
reaction energy: -8.5 ± 0.6 kcal/mol

reactant: CC/C(C=[NH:1])=[CH:2]/SN
product: CCC1=C[NH:1][CH:2]1SN
bonds: formed N1–C2
reaction energy: +18.7 ± 0.6 kcal/mol

reactant: C[CH2:1]/C(C=N)=C/[S:2][NH2:3]
product: C/[CH:1]=C(/C=N)C=[S:2].[NH3:3]
bonds: broken C1–H4, S2–N3; formed N3–H4
reaction energy: +9.2 ± 0.6 kcal/mol

reactant: CC/C(C=[NH:1])=C/[S:2][NH2:3]
product: CC/C(C=[S:2])=C/[NH:1][NH2:3]
bonds: broken S2–N3; formed N1–N3
reaction energy: +9.6 ± 0.6 kcal/mol

reactant: CC/C(=C/[S:2][NH2:3])[CH:1]=N
product: CCC(C=[S:2])=[C:1]=N.[NH3:3]
bonds: broken C1–H4, S2–N3; formed N3–H4
reaction energy: +12.0 ± 0.6 kcal/mol

* * *

reactant: CCC(P)[CH:4]=[CH2:3].OC/[C:2](F)=N/[CH3:1]
product: CC[C@@H](P)[CH2:4][CH2:3][C@:2](F)(CO)N=[CH2:1]
bonds: broken C1–H5; formed C2–C3, H5–C4
reaction energy: -18.1 ± 0.8 kcal/mol

reactant: CCC(P)[CH:4]=[CH2:3].OC/[C:2](F)=N/[CH3:1]
product: CC[C@@H](P)[C@H:4]([C@@:2](F)(CO)N=[CH2:1])[CH3:3]
bonds: broken C1–H5; formed C2–C4, H5–C3
reaction energy: -18.3 ± 0.8 kcal/mol

* * *

reactant: C/C([S:3][N:2](C)N=[CH2:1])=[CH:4]\C=N
product: CC(=[S:3])[CH:4](C=N)[CH2:1]/N=[N:2]/C
bonds: broken N2–S3; formed C1–C4
reaction energy: -9.5 ± 0.7 kcal/mol

* * *

reactant: C1[C@:2]2([NH2:1])ON[SiH2][C@@H:3]12
product: C1[C:2](=[NH:1])ON[SiH2][CH2:3]1
bonds: broken N1–H4, C2–C3; formed C3–H4
reaction energy: -56.9 ± 0.5 kcal/mol